Calculated barriers (gas phase, no zero-point energy; relative to separate molecules; closed-shell steps only; from a machine-learned potential)

reactant: CC(C)(C[SiH3])CC(O)F
product: CC(C)(C[SiH3])CC=O.F
barrier: 181 ± 3 kJ/mol

reactant: CC(C)(C[SiH3])CC(O)F
product: CC(C)(/C=C/O)C[SiH3].F
barrier: 236 ± 3 kJ/mol

reactant: CC(C)(C[SiH3])CC(O)F
product: CC(C)(/C=C\O)C[SiH3].F
barrier: 240 ± 3 kJ/mol

reactant: CC(C)(C[SiH3])CC(O)F
product: CC(C)(/C=C/F)C[SiH3].O
barrier: 328 ± 3 kJ/mol

reactant: CC(C)(C[SiH3])CC(O)F
product: CC(C)(C)C[SiH3].O=CF
barrier: 369 ± 3 kJ/mol

reactant: CC(C)(C[SiH3])CC(O)F
product: CC(C)=C[SiH3].CC(O)F
barrier: 428 ± 3 kJ/mol

reactant: CC(C)(C[SiH3])CC(O)F
product: CC(C)(C[SiH3])C(O)CF
barrier: 472 ± 3 kJ/mol

* * *

reactant: CCCC=C=S
product: C[C@@H]1C[C@@H]1C=S
barrier: 214 ± 9 kJ/mol

reactant: CCCC=C=S
product: SC1=CCCC1
barrier: 233 ± 2 kJ/mol

reactant: CCCC=C=S
product: C#CS.C=CC
barrier: 249 ± 2 kJ/mol

reactant: CCCC=C=S
product: CC/C=C/C=S
barrier: 263 ± 2 kJ/mol

* * *

reactant: C#CSC(C)F.CSCN=S
product: C=NS/C(=C\SC)SC(C)F
barrier: 80 ± 9 kJ/mol

* * *

reactant: CNNSC(C)OCF
product: C=COCF.CNNS
barrier: 279 ± 3 kJ/mol

reactant: CNNSC(C)OCF
product: C=N.CC(OCF)SN
barrier: 325 ± 3 kJ/mol

reactant: CNNSC(C)OCF
product: CF.CNNSC(C)=O
barrier: 373 ± 3 kJ/mol